[R]C=CC#N with methylamine (addition): calculated barriers for 5 substituents R (electronic energies, gas phase; relative to separate molecules; lowest routes found; machine-learned potential, ±0.6 kcal/mol)

R = cyclobutyl: CN.N#C/C=C\C1CCC1 → CNC(CC#N)C1CCC1

| R | barrier (kcal/mol) | reaction energy (kcal/mol) |
|---|---|---|
| dimethylamino | 44 | -12 |
| cyclobutyl | 39 | -19 |
| fluoromethyl | 37 | -20 |
| H | 35 | -20 |
| chloro | 37 | -27 |